Easiest reactions found, calculated (gas phase, electronic energies; relative to separate molecules; products apart, ions in contact; closed-shell steps only)

reaction, barrier, reaction energy (kJ/mol)
C#CC1=C(C)C1(Br)OC>>Br.C#CC1=C(OC)C1=C,117 ± 3,124 ± 3
C#CC1=C(C)C1(Br)OC>>COC1=C(C)C1=C=CBr,128 ± 3,37 ± 3
C#CC1=C(C)C1(Br)OC>>C=C=C1C(=C)C1(Br)OC,235 ± 3,28 ± 3
C#CC1=C(C)C1(Br)OC>>C#CC1C(C)=C1Br.C=O,237 ± 3,91 ± 3
C#CC1=C(C)C1(Br)OC>>COC=C=C1C(C)=C1Br,321 ± 3,49 ± 3
C=C1SC1(C)Br.CNC(=O)P>>CNC(=P)O[C@]1(C)S[C@]1(C)Br,151 ± 3,-38 ± 3
C=C1SC1(C)Br.CNC(=O)P>>C/N=C(\P)OC[C@H]1S[C@]1(C)Br,176 ± 3,-36 ± 3
C=C1SC1(C)Br.CNC(=O)P>>C/N=C(/P)O[C@]1(C)S[C@@]1(C)Br,197 ± 3,-17 ± 3
C=C1SC1(C)Br.CNC(=O)P>>C/N=C(/P)O[C@]1(C)S[C@]1(C)Br,215 ± 3,-21 ± 3
C=C1SC1(C)Br.CNC(=O)P>>C/N=C(/P)OC[C@H]1S[C@]1(C)Br,231 ± 3,-13 ± 3
C=C1C[C@H](CN)O[C@@H]2C[C@@H]12>>C=C1C[C@H](CN)[C@H]1CC=O,173 ± 9,-144 ± 3
C=C1C[C@H](CN)O[C@@H]2C[C@@H]12>>C=C(CC(O)CN)C1=CC1,307 ± 3,-17 ± 3
C=C(C)N(N)C#CO>>CC1=[N+](N)[C-]=C(O)C1,110 ± 2,-54 ± 2
C=C(C)N(N)C#CO>>C=C1CC(O)[C]N1N,189 ± 2,-81 ± 2
C=C(C)N(N)C#CO>>C=C(C)[N+](N)=C=C[O-],219 ± 2,-39 ± 2
CN(O)C(C)(C)C>>C=NC(C)(C)C.O,243 ± 2,-92 ± 2
CN(O)C(C)(C)C>>C.CC(C)=[N+](C)[O-],252 ± 2,61 ± 2
CN(O)C(C)(C)C>>C=C(C)C.CNO,288 ± 2,89 ± 2
C=CC(C)(C)C(S)O[SiH3]>>C=CC(C)(C)C=S.O[SiH3],176 ± 3,62 ± 3
C=CC(C)(C)C(S)O[SiH3]>>CC=C(C)C.[SiH3]OC=S,178 ± 3,44 ± 3
C=CC(C)(C)C(S)O[SiH3]>>C[C@H]1[SiH2]O[C@H](S)C1(C)C,221 ± 3,-97 ± 3
C=CC(C)(C)C(S)O[SiH3]>>C[C@H]1S[C@@H](O[SiH3])C1(C)C,229 ± 9,-28 ± 3
C=CC(C)(C)C(S)O[SiH3]>>C[C@H]1S[C@H](O[SiH3])C1(C)C,235 ± 9,-27 ± 3
C=CC(C)(C)C(S)O[SiH3]>>CC1(C)CCSC1O[SiH3],256 ± 9,-87 ± 3
C=CC(C)(C)C(S)O[SiH3]>>C=CC(C)C.[SiH3]OC=S,304 ± 3,57 ± 3
[O-]C(O)CN=C=S>>N#C[S-].O=CCO,107 ± 2,-99 ± 2
C=C(F)O/N=C/O>>CC(=O)F.N#CO,100 ± 2,-178 ± 2
C=C(F)O/N=C/O>>O=C(F)C/N=C/O,100 ± 9,-243 ± 2
C=C(F)O/N=C/O>>C=C(F)ONC=O,183 ± 2,-7 ± 2